Lowest calculated barriers found (gas phase, electronic energies; reactants and products apart; from a machine-learned potential)

{
 "reactant": "N/C(=C\\F)CO.O=c1occ(F)o1",
 "reactions_kcal_mol": [
  {
   "product": "N=C(CO)[C@@H](F)[C@@]1(F)COC(=O)O1",
   "reaction_energy": -38.7,
   "barrier": 21.6,
   "error": 0.9,
   "type": "addition"
  },
  {
   "product": "N/C(=C\\F)COC1(O)OC=C(F)O1",
   "reaction_energy": 0.8,
   "barrier": 39.3,
   "error": 0.9,
   "type": "addition"
  }
 ]
}

---

{
 "reactant": "O=C(C#CF)N1NCS1",
 "reactions_kcal_mol": [
  {
   "product": "O=C(C#CF)/N=[NH+]/C[S-]",
   "reaction_energy": 5.1,
   "barrier": 23.8,
   "error": 2.1,
   "type": "ring opening"
  },
  {
   "product": "C1N=NS1.O=C=C=CF",
   "reaction_energy": -5.9,
   "barrier": 34.5,
   "error": 0.6
  },
  {
   "product": "[O-]/C(C#CF)=N\\[S+]1CN1",
   "reaction_energy": -2.0,
   "barrier": 40.7,
   "error": 2.1,
   "type": "[1,2] shift of a group"
  }
 ]
}

---

{
 "reactant": "B1CCC2=NCC=C2O1",
 "reactions_kcal_mol": [
  {
   "product": "B1CCC2=C(CC=N2)O1",
   "reaction_energy": 4.8,
   "barrier": 33.1,
   "error": 0.6,
   "type": "[1,5] hydrogen shift"
  },
  {
   "product": "B1CCc2[nH]ccc2O1",
   "reaction_energy": -8.7,
   "barrier": 36.7,
   "error": 0.6,
   "type": "[1,5] hydrogen shift"
  },
  {
   "product": "BOC1=CCN=C1C=C",
   "reaction_energy": 29.5,
   "barrier": 51.3,
   "error": 0.6
  },
  {
   "product": "B1CC=C2NCC=C2O1",
   "reaction_energy": 5.0,
   "barrier": 82.5,
   "error": 0.6,
   "type": "[1,3] hydrogen shift"
  },
  {
   "product": "C1CC23OB2CCC3=N1",
   "reaction_energy": 44.5,
   "barrier": 89.1,
   "error": 0.7
  }
 ]
}

---

{
 "reactant": "FCC=C=CCc1ccc(Cl)cc1",
 "reactions_kcal_mol": [
  {
   "product": "C#C[C@@H](CF)[C@H]1C=C(Cl)C=CC1=C",
   "reaction_energy": 32.3,
   "barrier": 53.6,
   "error": 0.9,
   "type": "[3,3] sigmatropic shift"
  }
 ]
}